Calculated reactions, lowest barriers found (gas phase, electronic energies; products apart; from a machine-learned potential)

From CC(=O)OC(N)OC(C)=S

| product | barrier (kcal/mol) | reaction energy (kcal/mol) | kind |
|---|---|---|---|
| CC(=O)OC=N.CC(=O)S | 18.8 ± 0.7 | 12.9 ± 0.7 |  |
| CC(=O)O.CC(=S)OC=N | 26.3 ± 0.7 | 16.6 ± 0.7 | loss of acetic acid |

---

From O=CC1OCCN1S

| product | barrier (kcal/mol) | reaction energy (kcal/mol) | kind |
|---|---|---|---|
| O[C@@H]1SN2CCO[C@@H]12 | 45.1 ± 0.6 | 1.5 ± 0.6 |  |
| O=CCN(S)/C=C\O | 61.5 ± 0.6 | 8.5 ± 0.6 |  |
| CCOC(C=O)N=S | 75.4 ± 2.1 | 22.4 ± 2.1 |  |
| C1CN2SOCC2O1 | 75.8 ± 0.6 | 2.1 ± 0.6 |  |
| O/C=C1/OCCN1S | 77.3 ± 0.6 | 5.2 ± 0.6 | [1,3] hydrogen shift |
| C=CN(S)C(O)C=O | 82.2 ± 0.6 | 1.9 ± 0.6 |  |
| O=C/C=[O+]/CCN[S-] | 88.6 ± 2.1 | 33.2 ± 2.1 |  |
| O[C@H]1[C@@H]2CN(S)[C@H]1O2 | 121.5 ± 0.6 | 16.2 ± 0.6 |  |

---

From CNC=C=C=C(F)[SiH3]

| product | barrier (kcal/mol) | reaction energy (kcal/mol) | kind |
|---|---|---|---|
| CNC=C=C=C[SiH2]F | 41.0 ± 0.6 | -59.7 ± 0.6 |  |
| C/N=C/C#CC(F)[SiH3] | 48.9 ± 0.6 | -3.9 ± 0.6 | [1,5] hydrogen shift |
| C/N=C/C=C=C(F)[SiH3] | 50.1 ± 0.6 | -10.4 ± 0.6 | [1,3] hydrogen shift |